Lowest calculated barriers found (electronic energies, gas phase; products apart; closed-shell steps only; machine-learned potential)

Start: COCC(C)CCO

| product | barrier (kcal/mol) | reaction energy (kcal/mol) | kind |
|---|---|---|---|
| C=CC(C)COC.O | 74 ± 1 | 14 ± 1 | loss of water |
| C=O.CC(C)CCO | 92 ± 2 | 11 ± 1 | loss of formaldehyde |
| C=O.COCC(C)C | 94 ± 1 | 20 ± 1 | loss of formaldehyde |
| C/C=C/OC.CCO | 98 ± 2 | 22 ± 1 | loss of ethanol |

---

Start: CCOCCC(C)Br

| product | barrier (kcal/mol) | reaction energy (kcal/mol) | kind |
|---|---|---|---|
| Br.C/C=C/COCC | 55 ± 1 | 24 ± 1 | loss of hydrogen bromide |
| CCOCCCCBr | 71 ± 1 | 4 ± 1 |  |
| C=C.CC(Br)CCO | 74 ± 1 | 20 ± 1 | loss of ethylene |